Loss of methane, calculated (gas phase, no zero-point energy; products apart; closed-shell steps only)

(barrier, reaction energy; kJ/mol)
CN(N)/C(=C\N)CBN>>C.N=C/C(CBN)=N/N  229 ± 9  -27 ± 3
CN/C(=C/N)C(C)O>>C.CN/C(C=O)=C/N  337 ± 9  19 ± 2
C[C@@H]1CP[C@@H](C)N1>>C.CC1N=CCP1  351 ± 9  48 ± 2
CC1=N/C(=C(\C)S)C1>>C.CC1=NC(=C=S)C1  432 ± 2  122 ± 2
CCC(CC(N)N)C(C)=N>>C.CCC(C#N)CC(N)N  435 ± 3  14 ± 3
C/N=C/C(=N\N)OC(C)=N>>C.C/N=C/C(=N\N)OC#N  460 ± 3  124 ± 3